Calculated barriers (gas phase, no zero-point energy; closed-shell steps only; from a machine-learned potential, ±0.014 eV)

CC#C/C=C/C=C=O
→ CC#CCC=C=C=O: barrier 3.38 eV